Computed reactions, easiest found (gas phase, no zero-point energy; reactants and products apart; closed-shell steps only; machine-learned potential)

Reactant: C/N=C/ON[C@@H](NC)[C@@H](C)Cl
Product: CNC(=N)C(C)Cl.CNC=O
Barrier: 35.8 ± 0.8 kcal/mol
Reaction energy: -49.8 ± 0.8 kcal/mol

Reactant: C/N=C/ON[C@@H](NC)[C@@H](C)Cl
Product: C/N=C/O/N=C\C(C)Cl.CN
Barrier: 46.9 ± 0.8 kcal/mol
Reaction energy: 13.6 ± 0.8 kcal/mol

Reactant: C/N=C/ON[C@@H](NC)[C@@H](C)Cl
Product: C=CC(NC)NO/C=N/C.Cl
Barrier: 59.2 ± 0.8 kcal/mol
Reaction energy: 20.6 ± 0.8 kcal/mol

Reactant: N#CC1CC1.N=C1NCCO1
Product: N=C(NC1=NCCO1)C1CC1
Barrier: 31.1 ± 0.8 kcal/mol
Reaction energy: -13.4 ± 0.8 kcal/mol

Reactant: N#CC1CC1.N=C1NCCO1
Product: N#C[CH-]CC[O+]1CCNC1=N
Barrier: 80.3 ± 2.1 kcal/mol
Reaction energy: 65.5 ± 0.8 kcal/mol

Reactant: C/C=N/[C@@]1([C@H](C)Cl)SN1O
Product: C/C=N/C(C(C)Cl)=[N+](\O)[S-]
Barrier: 20.8 ± 0.7 kcal/mol
Reaction energy: -4.0 ± 0.7 kcal/mol

Reactant: C/C=N/[C@@]1([C@H](C)Cl)SN1O
Product: C/C=N/C(C(C)Cl)=[N+](/O)[S-]
Barrier: 31.3 ± 0.8 kcal/mol
Reaction energy: -3.5 ± 0.7 kcal/mol

Reactant: C/C=N/[C@@]1([C@H](C)Cl)SN1O
Product: C/C=N/[C@@](S)(N=O)[C@H](C)Cl
Barrier: 37.2 ± 2.1 kcal/mol
Reaction energy: 1.2 ± 0.7 kcal/mol

Reactant: C/C=N/[C@@]1([C@H](C)Cl)SN1O
Product: C/C=N/[C@](O)(N=S)[C@H](C)Cl
Barrier: 40.8 ± 0.7 kcal/mol
Reaction energy: -23.9 ± 2.1 kcal/mol

Reactant: C/C=N/[C@@]1([C@H](C)Cl)SN1O
Product: CC/N=C(/SN=O)C(C)Cl
Barrier: 54.5 ± 0.7 kcal/mol
Reaction energy: -1.6 ± 0.7 kcal/mol

Reactant: C=C1S[C@@H](O)[C@@H]1C=O
Product: CC(=S)C(C=O)C=O
Barrier: 38.1 ± 0.6 kcal/mol
Reaction energy: -6.2 ± 0.6 kcal/mol

Reactant: C=C1S[C@@H](O)[C@@H]1C=O
Product: C=C(S)C(C=O)C=O
Barrier: 39.4 ± 0.6 kcal/mol
Reaction energy: -1.6 ± 0.6 kcal/mol

Reactant: C=C1S[C@@H](O)[C@@H]1C=O
Product: C=C(/C=C/O)SC=O
Barrier: 41.2 ± 0.6 kcal/mol
Reaction energy: -4.0 ± 0.6 kcal/mol

Reactant: C=C1S[C@@H](O)[C@@H]1C=O
Product: C=C=S.O=C/C=C/O
Barrier: 51.4 ± 0.6 kcal/mol
Reaction energy: 22.0 ± 0.6 kcal/mol

Reactant: C=C1S[C@@H](O)[C@@H]1C=O
Product: C=C1SC=C1C=O.O
Barrier: 58.9 ± 0.6 kcal/mol
Reaction energy: 13.2 ± 0.6 kcal/mol

Reactant: C[BH2-][S+](C)C(C)=O
Product: CBSC.CC=O
Barrier: 18.7 ± 0.5 kcal/mol
Reaction energy: -7.5 ± 0.5 kcal/mol

Reactant: C[BH2-][S+](C)C(C)=O
Product: C.CBSC(C)=O
Barrier: 71.4 ± 0.6 kcal/mol
Reaction energy: -18.4 ± 0.5 kcal/mol

Reactant: C[BH2-][S+](C)C(C)=O
Product: C.CBSC.[C-]#[O+]
Barrier: 74.5 ± 0.5 kcal/mol
Reaction energy: -9.9 ± 0.5 kcal/mol

Reactant: CC=C=C(C)C1NCO1
Product: C=O.CC=C=C(C)C=N
Barrier: 40.3 ± 0.7 kcal/mol
Reaction energy: -0.6 ± 0.6 kcal/mol

Reactant: CC=C=C(C)C1NCO1
Product: C=N.CC=C=C(C)C=O
Barrier: 43.0 ± 0.7 kcal/mol
Reaction energy: -3.5 ± 0.6 kcal/mol

Reactant: CC=C=C(C)C1NCO1
Product: CCC1=C(C)C2OCN12
Barrier: 86.5 ± 0.7 kcal/mol
Reaction energy: -2.1 ± 0.7 kcal/mol

Reactant: C#CC1(C)OCCC1=C
Product: C=C=C(C)C(=C)CC=O
Barrier: 52.2 ± 0.5 kcal/mol
Reaction energy: -6.9 ± 0.4 kcal/mol

Reactant: C#CC1(C)OCCC1=C
Product: C#CCCOC(C)=C=C
Barrier: 69.0 ± 0.4 kcal/mol
Reaction energy: 27.3 ± 0.4 kcal/mol

Reactant: C#CC1(C)OCCC1=C
Product: C#C/C(C)=C(\C)CC=O
Barrier: 70.2 ± 2.0 kcal/mol
Reaction energy: -5.9 ± 0.4 kcal/mol

Reactant: C#CC1(C)OCCC1=C
Product: C#C/C(C)=C(/C)CC=O
Barrier: 70.3 ± 2.0 kcal/mol
Reaction energy: -6.4 ± 0.4 kcal/mol

Reactant: C#CC1(C)OCCC1=C
Product: C=C1CCOC12C=C2C
Barrier: 74.6 ± 0.4 kcal/mol
Reaction energy: 9.7 ± 0.4 kcal/mol

Reactant: C#CC1(C)OCCC1=C
Product: C#CC(C)(O)C(=C)C=C
Barrier: 80.5 ± 0.4 kcal/mol
Reaction energy: 10.5 ± 0.4 kcal/mol

Reactant: CC1=COCC1(C)C
Product: CC1(C)CC1(C)C=O
Barrier: 57.9 ± 0.3 kcal/mol
Reaction energy: 6.0 ± 0.3 kcal/mol

Reactant: CC1=COCC1(C)C
Product: CC1[C]OCC1(C)C
Barrier: 65.1 ± 0.3 kcal/mol
Reaction energy: 41.2 ± 0.3 kcal/mol

Reactant: CC1=COCC1(C)C
Product: CC/C(C)=C(/C)C=O
Barrier: 74.5 ± 0.3 kcal/mol
Reaction energy: -0.8 ± 0.3 kcal/mol

Reactant: CC1=COCC1(C)C
Product: C[C@@]12COC[C@]1(C)C2
Barrier: 90.8 ± 2.0 kcal/mol
Reaction energy: 8.0 ± 0.3 kcal/mol

Reactant: CC1=COCC1(C)C
Product: C=C(C)C(C)(C)C=O
Barrier: 113.6 ± 0.3 kcal/mol
Reaction energy: 1.9 ± 0.3 kcal/mol